Lowest calculated barriers found (electronic energies, gas phase; machine-learned potential)

Reactions of CC(=O)/C=N/C=N\O
  CC(=O)C/N=C\N=O   activation energy 42.0 ± 0.6 kcal/mol; ΔE +19.9 ± 2.1 kcal/mol  ([1,5] hydrogen shift)
  CC(=O)/C=N/C=[NH+]\[O-]   activation energy 57.8 ± 0.6 kcal/mol; ΔE +8.7 ± 0.6 kcal/mol  ([1,2] hydrogen shift)
  CC(O)=C=N/C=N\O   activation energy 66.7 ± 0.6 kcal/mol; ΔE +26.4 ± 0.6 kcal/mol  ([1,3] hydrogen shift)
  C/C([O-])=C\N=C=[NH+]O   activation energy 68.1 ± 0.6 kcal/mol; ΔE +28.0 ± 0.6 kcal/mol  ([1,2] hydrogen shift)